Isomers, calculated energies in kJ/mol (gas phase, no zero-point energy; best shapes found; ±3 kJ/mol)

isomer,energy
CC(=O)NC(C)(P)C=O,0
CC(=O)/N=C(\C)C(O)P,50
C/C(O)=N/[C@]1(C)P[C@H]1O,91
C=C(/N=C(/C)O)C(O)P,94

isomer,energy
CO/N=C1\COC(=O)\C1=N/S,0
CO/N=C(\CO)C1=NSC1=O,89
CO/N=C(C=O)/C(C=O)=N/S,104
CO/N=C1\CON2SC(=O)C12,201
CO/N=C1\CON(S)C1=C=O,283
CON1C(=O)C2=C1CON2S,396

isomer,energy
CCCCC(=O)N=C=N,0
CCCC1NC(=N)C1=O,66
CCCCC(=O)C1N=N1,161
CCCCC(=O)C1=NN1,255

isomer,energy
CC(C)CC(N)=S,0
CC(C)(C)C(N)=S,1
CC(C)(C)C(=N)S,45
C=C(N)C(C)(C)S,63
CC1(C)CC1(N)S,108
CC1(C)CC1([NH3+])[S-],212